Isomers by computed energy, kcal/mol (electronic energies, gas phase; best shapes found; machine-learned potential, ±0.6 kcal/mol)

| isomer | energy |
|---|---|
| CO/C=N/C(C)C(=O)F | 0.0 |
| CO[C@H]1N=C(C)[C@@H](F)O1 | 6.8 |
| CO[C@H]1N=C(C)[C@H](F)O1 | 8.1 |